Calculated reactions (gas phase, electronic energies; reactants and products apart; closed-shell steps only; ±3 kJ/mol)

CCCSC#[CH:2].CN1COC1[NH2:1] → CCCS[C][CH2:2][NH:1]C1OCN1C (addition): broken N1-H3; formed N1-C2, H3-C2; activation energy 266 kJ/mol, reaction energy 44 kJ/mol

C[N:3](C(NP)=[NH:4])[S:2][CH3:1] → C/[N:3]=C(\NP)[NH2:4].[CH2:1]=[S:2] (fragmentation): broken C1-H5, S2-N3; formed N4-H5; activation energy 185 kJ/mol, reaction energy 96 kJ/mol

CSN(C)C(=[NH:1])[NH:2]P → CSN(C)/C([NH2:1])=[N:2]\P ([1,3] hydrogen shift): broken N2-H3; formed N1-H3; activation energy 190 kJ/mol, reaction energy 17 kJ/mol

C[N:3](C(NP)=[NH:4])[S:2][CH3:1] → C/[N:3]=C(/NP)[NH2:4].[CH2:1]=[S:2] (fragmentation): broken C1-H5, S2-N3; formed N4-H5; activation energy 199 kJ/mol, reaction energy 78 kJ/mol

CS[N:1](C)C(=N)[NH:2]P → CS[NH+:1](C)C(=N)[N-:2]P ([1,3] hydrogen shift): broken N2-H3; formed N1-H3; activation energy 219 kJ/mol, reaction energy 142 kJ/mol

C[N:3](C(=N)NP)[S:2][CH3:1] → C[NH:3]C(=N)NP.[CH2:1]=[S:2] (fragmentation): broken C1-H4, S2-N3; formed N3-H4; activation energy 261 kJ/mol, reaction energy 72 kJ/mol

CO[C:1](OCS(C)(=O)=O)=[O:2].[ClH:3] → CO[C:1](OCS(C)(=O)=O)([OH:2])[Cl:3] (addition): broken Cl3-H4; formed C1-Cl3, O2-H4; activation energy 89 kJ/mol, reaction energy 34 kJ/mol

COCCO[C:1](=O)[O:2]C.C[NH2:3] → COCCO[C:1](=O)[NH:3]C.C[OH:2] (exchange): broken C1-O2, N3-H4; formed C1-N3, O2-H4; activation energy 177 kJ/mol, reaction energy -16 kJ/mol

COCCO[C:1](OC)=[O:2].C[NH2:3] → COCCO[C:1](OC)([OH:2])[NH:3]C (addition): broken N3-H4; formed C1-N3, O2-H4; activation energy 179 kJ/mol, reaction energy 25 kJ/mol

COC(=O)OC[CH2:1][O:2]C.C[NH2:3] → COC(=O)OC[CH2:1][NH:3]C.C[OH:2] (exchange): broken C1-O2, N3-H4; formed C1-N3, O2-H4; activation energy 312 kJ/mol, reaction energy -16 kJ/mol

COCC[O:1][C:2](=O)OC.N[CH3:3] → COCC[OH:1].CO[C:2](=O)[CH2:3]N (exchange): broken O1-C2, C3-H4; formed O1-H4, C2-C3; activation energy 370 kJ/mol, reaction energy 4 kJ/mol

C=CS[C:1]#C[CH3:2].CO[C:3]1=[CH:4]C1C → C=CS[C:1](=C=[CH2:2])[C@@:3]1(OC)[C@@H](C)[CH2:4]1 (addition): broken C2-H5; formed C1-C3, H5-C4; activation energy 129 kJ/mol, reaction energy -203 kJ/mol

CCC([PH2:1])[C:2](C)=[C:3]=CO → CC[C@@H]1[PH:1][C@:2]1(C)/[CH:3]=C\O (rearrangement): broken P1-H4; formed P1-C2, C3-H4; activation energy 133 kJ/mol, reaction energy -71 kJ/mol

CCC(P)C(C)=[C:1]=C[OH:2] → CCC(P)/C(C)=[CH:1]\C=[O:2] ([1,3] hydrogen shift): broken O2-H3; formed C1-H3; activation energy 204 kJ/mol, reaction energy -95 kJ/mol